Calculated reactions, lowest barriers found (gas phase, no zero-point energy; reactants and products apart; closed-shell steps only; from a machine-learned potential)

reactant: C[C@@H]1CCPN[C@H]1C
product: C.CC1[CH-][NH+]=PCC1
barrier: 74.6 ± 0.6 kcal/mol
reaction energy: +32.9 ± 0.6 kcal/mol

reactant: C[C@@H]1CCPN[C@H]1C
product: C=CC(C)CCPN
barrier: 75.5 ± 0.6 kcal/mol
reaction energy: +15.7 ± 0.6 kcal/mol

reactant: C=CCN(C)C(O)C#N
product: C=CCNC.N#CC=O
barrier: 37.5 ± 0.7 kcal/mol
reaction energy: +21.5 ± 0.6 kcal/mol

reactant: C=CCN(C)C(O)C#N
product: C=CC.C=NC(O)C#N
barrier: 58.9 ± 0.7 kcal/mol
reaction energy: +17.5 ± 0.6 kcal/mol

reactant: C=CCN(C)C(O)C#N
product: CN1CCCOC1C#N
barrier: 71.5 ± 0.6 kcal/mol
reaction energy: -11.9 ± 0.6 kcal/mol

reactant: C=CCN(C)C(O)C#N
product: C=CCN=C.N=C=CO
barrier: 73.4 ± 0.6 kcal/mol
reaction energy: +50.4 ± 0.6 kcal/mol

reactant: F[C@@]1(Cl)S[C@H]1S.N=C=NCC=N
product: N=CCNC(=N)S[C@@H]1S[C@@]1(F)Cl
barrier: 25.3 ± 0.8 kcal/mol
reaction energy: -26.4 ± 0.8 kcal/mol

reactant: F[C@@]1(Cl)S[C@H]1S.N=C=NCC=N
product: N=C=NC[C@@H]1NS[C@@](F)(Cl)[C@@H]1S
barrier: 47.8 ± 2.2 kcal/mol
reaction energy: -30.0 ± 0.8 kcal/mol

reactant: F[C@@]1(Cl)S[C@H]1S.N=C=NCC=N
product: N=C=NCCNS[C@@H]1S[C@@]1(F)Cl
barrier: 55.0 ± 2.2 kcal/mol
reaction energy: -11.1 ± 0.8 kcal/mol